Loss of hydrogen fluoride, calculated reaction energy and barrier (gas phase, electronic energies; products apart; closed-shell steps only; from a machine-learned potential, ±3 kJ/mol)

reaction energy, barrier in kJ/mol
C=C1/C(=C(\C)N)N(F)N1C | C=C1C(C(C)=N)=NN1C.F | -115 | 13
C=C(C#CC)C(N)(F)SN | C=C(C#CC)[C-](N)[S+]=N.F | 87 | 134
C#CSC(C)(N)F | C#CSC(C)=N.F | 37 | 171
C[C@]1(F)N=CCO[C@H]1N | CC1=NC=COC1N.F | 34 | 232
C=NC(=N)[C@](C)(F)[C@@H](Cl)CO | C=NC(=N)C(=C)C(Cl)CO.F | 62 | 250
N/C(F)=C\CNC=O | F.N=C=CCNC=O | 106 | 257
CC1=C=CC(=O)C(F)(F)C1 | CC1=C=CC(=O)C(F)=C1.F | 92 | 290
CC(CC=O)C(F)(F)F | CC(CC=O)=C(F)F.F | 132 | 310
O=CCC(COC(F)(F)F)C(F)F | F.O=CC/C(=C/F)COC(F)(F)F | 92 | 311
O=CCCCC(F)F | F.O=C1CCCC1F | 11 | 393